Calculated reaction path (electronic energies, gas phase; from a machine-learned potential, ±0.4 kcal/mol)

NC1CCCCS1 → N=CCCCCS

18
reactant, positions in Å
N -0.29 -2.32 1.27
C -0.01 -0.95 0.89
C -1.10 -0.41 -0.01
C -1.01 1.11 -0.23
C 0.43 1.63 -0.36
C 1.33 0.61 -1.04
S 1.62 -0.82 0.03
H -0.24 -2.91 0.45
H 0.41 -2.65 1.92
H 0.04 -0.36 1.80
H -1.04 -0.93 -0.97
H -2.07 -0.67 0.43
H -1.50 1.62 0.60
H -1.57 1.36 -1.13
H 0.84 1.85 0.63
H 0.43 2.56 -0.92
H 0.90 0.29 -1.99
H 2.31 1.03 -1.24

18
transition state, 50.7 kcal/mol above the reactant
N -0.19 -2.16 1.36
C -0.64 -0.95 1.34
C -1.16 -0.35 0.09
C -0.85 1.13 -0.14
C 0.60 1.48 -0.47
C 1.31 0.45 -1.34
S 1.89 -0.96 -0.34
H 0.29 -2.42 0.47
H 0.16 -2.55 2.22
H -0.78 -0.44 2.28
H -0.83 -0.96 -0.75
H -2.25 -0.45 0.19
H -1.20 1.71 0.72
H -1.48 1.43 -0.98
H 1.18 1.60 0.44
H 0.59 2.45 -0.97
H 0.65 0.11 -2.15
H 2.17 0.91 -1.82

18
product, +14.3 kcal/mol relative to the reactant
N -0.10 -1.74 1.74
C -0.90 -0.77 1.54
C -1.34 -0.38 0.17
C -0.85 1.03 -0.21
C 0.66 1.14 -0.37
C 1.22 0.26 -1.50
S 2.18 -1.19 -0.97
H 1.28 -1.68 -0.09
H 0.10 -1.86 2.73
H -1.28 -0.15 2.37
H -0.98 -1.12 -0.53
H -2.43 -0.39 0.14
H -1.19 1.74 0.54
H -1.33 1.32 -1.15
H 1.16 0.88 0.57
H 0.91 2.18 -0.57
H 0.42 -0.06 -2.16
H 1.93 0.83 -2.10

Bond lengths, start to saddle to product (Å; atoms in order): N1–H8 1.01, 1.04, 2.30; C2–S7 1.85, 3.03, 3.99; S7–H8 2.83, 2.32, 1.34


CO[C@@H](C)OC[C@H]1C=C1C → C=C(C)/C=C/OC(C)OC

24
reactant, positions in Å
C -0.74 -3.44 1.30
O -0.38 -2.11 1.02
C -0.20 -1.85 -0.36
C -1.54 -1.63 -1.04
O 0.68 -0.79 -0.51
C 0.24 0.45 0.04
C 1.40 1.40 0.02
C 1.71 2.20 -1.21
C 1.18 2.87 -0.24
C 0.69 4.12 0.36
H -1.72 -3.70 0.88
H 0.00 -4.14 0.89
H -0.77 -3.54 2.37
H 0.31 -2.70 -0.82
H -2.14 -2.54 -1.01
H -2.10 -0.84 -0.55
H -1.39 -1.36 -2.09
H -0.12 0.29 1.06
H -0.58 0.87 -0.55
H 2.22 1.10 0.67
H 2.12 2.16 -2.21
H 0.74 4.95 -0.34
H 1.27 4.37 1.24
H -0.35 4.00 0.68

24
transition state, 66.7 kcal/mol above the reactant
C -0.99 -3.07 1.64
O -0.50 -1.82 1.19
C -0.20 -1.83 -0.18
C -1.42 -1.51 -1.02
O 0.86 -0.93 -0.40
C 0.60 0.39 -0.26
C 1.77 1.30 -0.34
C 1.25 2.18 -1.47
C 1.46 2.75 -0.24
C 0.59 3.56 0.65
H -1.95 -3.32 1.18
H -0.27 -3.87 1.43
H -1.12 -2.99 2.72
H 0.22 -2.80 -0.46
H -2.16 -2.29 -0.91
H -1.86 -0.56 -0.71
H -1.14 -1.44 -2.07
H -0.21 0.63 0.44
H 0.14 1.41 -1.41
H 2.77 0.89 -0.31
H 1.60 2.16 -2.48
H 0.50 4.57 0.25
H 1.00 3.63 1.66
H -0.42 3.15 0.72

24
product, -36.6 kcal/mol relative to the reactant
C -0.33 -2.62 2.57
O 0.02 -1.56 1.71
C 0.32 -1.99 0.40
C -0.93 -2.27 -0.40
O 1.12 -1.00 -0.20
C 0.56 0.25 -0.27
C 1.03 1.15 -1.14
C 1.06 3.36 -2.14
C 0.54 2.52 -1.22
C -0.53 2.96 -0.28
H -1.29 -3.06 2.31
H 0.43 -3.40 2.57
H -0.41 -2.20 3.57
H 0.96 -2.87 0.45
H -1.50 -3.08 0.05
H -1.56 -1.38 -0.45
H -0.66 -2.56 -1.41
H -0.22 0.46 0.45
H 0.71 4.38 -2.21
H 1.82 0.85 -1.82
H 1.83 3.04 -2.82
H -0.79 4.00 -0.45
H -0.21 2.85 0.76
H -1.44 2.36 -0.40

Changing bonds at start, saddle and product (Å; atoms numbered as listed): C6–H19 1.10, 1.60, 4.57; C7–C8 1.51, 1.52, 2.43; C8–H19 2.73, 1.35, 1.08